Easiest reactions found, calculated (gas phase, no zero-point energy; products apart; from a machine-learned potential)

Start: CN[C@H]1O[C@@](C)(S)C[SiH2]1

| product | barrier (kcal/mol) | reaction energy (kcal/mol) |
|---|---|---|
| CNC(O)[SiH2]CC(C)=S | 41.0 ± 0.6 | +5.5 ± 0.6 |
| C.CNC1OC(=S)C[SiH2]1 | 89.5 ± 2.1 | +8.7 ± 0.6 |

---

Start: O=NC(=O)[C@@H]1[C@H]2C[C@H]21

| product | barrier (kcal/mol) | reaction energy (kcal/mol) |
|---|---|---|
| C=C/C=C/C(=O)N=O | 36.2 ± 2.1 | -29.6 ± 2.1 |